Lowest calculated barriers found (gas phase, electronic energies; relative to separate molecules; products apart, ions in contact; closed-shell steps only; machine-learned potential)

reactant: CS[C@@H](C)C1=C2N[C@@]21C
product: CSC(C)C1=CN=C1C
barrier: 195 ± 3 kJ/mol
reaction energy: -84 ± 3 kJ/mol

reactant: BrC1CCNCNC1
product: C1CC2C[NH+]2CN1.[Br-]
barrier: 154 ± 3 kJ/mol
reaction energy: 152 ± 2 kJ/mol

reactant: BrC1CCNCNC1
product: C=NCC(Br)CCN
barrier: 224 ± 2 kJ/mol
reaction energy: 31 ± 2 kJ/mol

reactant: BrC1CCNCNC1
product: C=NCCC(Br)CN
barrier: 236 ± 2 kJ/mol
reaction energy: 24 ± 2 kJ/mol

reactant: BrC1CCNCNC1
product: BrCC1CNCNC1
barrier: 285 ± 2 kJ/mol
reaction energy: -16 ± 2 kJ/mol

reactant: BrC1CCNCNC1
product: C=NCNCCCBr
barrier: 429 ± 2 kJ/mol
reaction energy: 60 ± 2 kJ/mol

reactant: CC1(O)N=CS1.C[BH-]1[S+]=C1C
product: C[BH-]1[SH+]C1(C)OC1(C)N=CS1
barrier: 115 ± 3 kJ/mol
reaction energy: -43 ± 3 kJ/mol

reactant: C=[N+]1[BH2-]C1(C)NC
product: C=[NH+]C1(C)[BH2-]N1C
barrier: 104 ± 2 kJ/mol
reaction energy: 52 ± 2 kJ/mol

reactant: NOC/C(N)=C\F
product: [NH-]OCC(=[NH2+])CF
barrier: 194 ± 2 kJ/mol
reaction energy: 174 ± 9 kJ/mol

reactant: NOC/C(N)=C\F
product: C=C(N)CF.N=O
barrier: 209 ± 2 kJ/mol
reaction energy: 82 ± 2 kJ/mol

reactant: NOC/C(N)=C\F
product: N=C(CF)CON
barrier: 259 ± 2 kJ/mol
reaction energy: -19 ± 2 kJ/mol

reactant: NOC/C(N)=C\F
product: N.N/C(C=O)=C/F
barrier: 269 ± 2 kJ/mol
reaction energy: -122 ± 2 kJ/mol

reactant: BC[C@@]1(O)N=C[C@H](Cl)O1
product: O[C@]12CBN1C[C@H](Cl)O2
barrier: 66 ± 3 kJ/mol
reaction energy: -102 ± 3 kJ/mol

reactant: BC[C@@]1(O)N=C[C@H](Cl)O1
product: BC/C(O)=N/C(Cl)C=O
barrier: 79 ± 3 kJ/mol
reaction energy: 21 ± 3 kJ/mol

reactant: BC[C@@]1(O)N=C[C@H](Cl)O1
product: B/C=C1/N=CC(Cl)O1.O
barrier: 242 ± 3 kJ/mol
reaction energy: 53 ± 3 kJ/mol

reactant: BC[C@@]1(O)N=C[C@H](Cl)O1
product: BC/C(O)=N/CC(=O)Cl
barrier: 255 ± 3 kJ/mol
reaction energy: -19 ± 3 kJ/mol

reactant: CC(C)=C(F)C(O)CF
product: CC(C)=C(F)CC=O.F
barrier: 274 ± 3 kJ/mol
reaction energy: 4 ± 3 kJ/mol

reactant: CC(C)=C(F)C(O)CF
product: C=C(C)/C(F)=C/CF.O
barrier: 295 ± 3 kJ/mol
reaction energy: 41 ± 3 kJ/mol

reactant: CPC#C/N=C(\Br)C1CCO1
product: C/P=C/[C]/N=C(/Br)C1CCO1
barrier: 199 ± 9 kJ/mol
reaction energy: 75 ± 3 kJ/mol

reactant: CPC#C/N=C(\Br)C1CCO1
product: C[PH]#CC#[N+]/C(Br)=C\CC[O-]
barrier: 212 ± 9 kJ/mol
reaction energy: 200 ± 9 kJ/mol

reactant: CPC#C/N=C(\Br)C1CCO1
product: C=C/C(Br)=N/C#CPC.C=O
barrier: 214 ± 9 kJ/mol
reaction energy: 29 ± 3 kJ/mol

reactant: CPC#C/N=C(\Br)C1CCO1
product: C=C.C[PH]#CC#[N+]/C(Br)=C/[O-]
barrier: 277 ± 3 kJ/mol
reaction energy: 33 ± 3 kJ/mol